Isomers, calculated energies in kJ/mol (gas phase, electronic energies; best shapes found; machine-learned potential, ±2 kJ/mol)

C[SiH2][C@@H]1CO[C@H](C)C1 ≈ C[SiH2][C@@H]1CO[C@@H](C)C1 < C/C=C/C(CO)[SiH2]C < CC[C@@H]1OC[C@@H]1[SiH2]C < CC[C@@H]1[C@H](CO)[Si@@H]1C
0, 0, 38, 83, 88

C=C1O/C(=C\CC)CC1C < C=CC(C)CC(=O)/C=C/C < C/C=C/C(=O)[C@@H]1CC[C@@H]1C < C=C(/C=C/C)OC/C=C/C
0, 13, 24, 85

FC(F)(Cl)CC(=S)Cl < FC(F)(CCl)C(=S)Cl < F[C@@H](Cl)[C@@H](F)C(=S)Cl < FCC(F)(Cl)C(=S)Cl < F[C@]1(CCl)S[C@@]1(F)Cl < FS/C(Cl)=C(/F)CCl < FC1(F)C[S+](Cl)[C-]1Cl
0, 20, 43, 47, 62, 106, 138

C/N=C1/C=CCNS1 < [CH2-]/[NH+]=C1\C=CCNS1 < CNC1=C=CCNS1
0, 133, 161